Easiest reactions found, calculated (gas phase, no zero-point energy; products apart; closed-shell steps only; ±0.03 eV)

Reactions of C=C1CCCC(N)C1=C

| product | barrier (eV) | reaction energy (eV) | kind |
|---|---|---|---|
| C=C=C(C)CCCC=N | 2.79 | +1.24 |  |
| C=CC(N)C(=C)C(=C)C | 3.16 | +0.93 |  |
| C=CCC(=C)/C(C)=C/N | 3.16 | +0.68 |  |
| C=C1C=CCCC1=C.N | 3.32 | +0.46 | loss of ammonia |
| C=CC(=C)CCCC=N | 4.43 | +0.70 |  |
| C=C(C=N)C(=C)CCC | 4.51 | +0.66 |  |